Easiest reactions found, calculated (electronic energies, gas phase; relative to separate molecules; products apart, ions in contact; closed-shell steps only; from a machine-learned potential)

# C=C1CO/C1=N\CF
→ C=C=C=NCF.C=O: ΔE 182 ± 2 kJ/mol; barrier 262 ± 2 kJ/mol

# CC[C@H](SC)[C@@H](C)OC
→ CC/C=C(/C)OC.CS: ΔE 86 ± 3 kJ/mol; barrier 302 ± 9 kJ/mol
→ C.CCC(C)(C=O)SC: ΔE -3 ± 3 kJ/mol; barrier 376 ± 3 kJ/mol
→ CC[C@@H](C)[C@@H](OC)SC: ΔE 2 ± 3 kJ/mol; barrier 379 ± 3 kJ/mol
→ C.C/C=C/SC.CC=O: ΔE 86 ± 3 kJ/mol; barrier 400 ± 3 kJ/mol

# CC(N)(F)Cl.N=C1CCOS1
→ CC(N)(F)Cl.N#CCCOS: ΔE 22 ± 3 kJ/mol; barrier 147 ± 3 kJ/mol
→ CC(F)(Cl)NSC(=N)CCO: ΔE -53 ± 3 kJ/mol; barrier 230 ± 3 kJ/mol

# CC1(O)COCC[SiH2]1
→ C[C@H]1COCC[Si@H]1O: ΔE -175 ± 2 kJ/mol; barrier 221 ± 2 kJ/mol
→ C=C1COCC[SiH2]1.O: ΔE 56 ± 2 kJ/mol; barrier 294 ± 2 kJ/mol
→ CCOCC1(C)O[SiH2]1: ΔE 47 ± 2 kJ/mol; barrier 296 ± 2 kJ/mol
→ C.O=C1COCC[SiH2]1: ΔE 66 ± 2 kJ/mol; barrier 376 ± 2 kJ/mol
→ COCC[SiH2]C(C)=O: ΔE 40 ± 2 kJ/mol; barrier 415 ± 2 kJ/mol

# C=CC12[BH2-][NH+]1/C(=C\CC)OC2
→ BN1/C(=C\C)CO/C1=C/CC: ΔE -102 ± 3 kJ/mol; barrier 178 ± 3 kJ/mol
→ [BH3-][N+]1=C(C=C)CO/C1=C/CC: ΔE -4 ± 3 kJ/mol; barrier 194 ± 3 kJ/mol
→ C=CC12[BH2-][N+]1=C(CCC)OC2: ΔE -26 ± 3 kJ/mol; barrier 284 ± 3 kJ/mol
→ C=CC12[BH2-]N1/C(=C\CC)[OH+]C2: ΔE 212 ± 3 kJ/mol; barrier 329 ± 3 kJ/mol
→ C=CC1(CO)[BH2-][NH+]1C#CCC: ΔE 140 ± 3 kJ/mol; barrier 376 ± 3 kJ/mol

# C=C(CC)[C@H]1C[C@H]1OC
→ C=C(/C=C(/C)OC)CC: ΔE -56 ± 2 kJ/mol; barrier 276 ± 2 kJ/mol
→ C=C(CC)C(=C)COC: ΔE -38 ± 2 kJ/mol; barrier 288 ± 2 kJ/mol

# CN(C=S)SS.CSCOCBr
→ CSCO[C@H](Br)[C@@H](S)N(C)SS: ΔE -36 ± 4 kJ/mol; barrier 313 ± 4 kJ/mol

# COCC#CC(C)OC
→ C=O.CC=C=CCOC: ΔE 39 ± 2 kJ/mol; barrier 203 ± 2 kJ/mol
→ C=C=CC(C)OC.C=O: ΔE 29 ± 2 kJ/mol; barrier 203 ± 2 kJ/mol
→ CC=C=C=COC.CO: ΔE 87 ± 2 kJ/mol; barrier 301 ± 2 kJ/mol

# N/C=C\c1cccs1
→ N=C/C=C1\CC=CS1: ΔE 73 ± 2 kJ/mol; barrier 157 ± 2 kJ/mol
→ [NH-]/C=C\C1=CCC=[S+]1: ΔE 273 ± 9 kJ/mol; barrier 368 ± 2 kJ/mol

# N#C[C@H]1C[C@H]1N.O=C(O)C1NO1
→ N[C@@H]1CC1=C=NC(O)(O)[C@H]1NO1: ΔE 147 ± 4 kJ/mol; barrier 229 ± 4 kJ/mol
→ N=C(O/C(O)=C1\NO1)[C@H]1C[C@H]1N: ΔE 127 ± 4 kJ/mol; barrier 240 ± 4 kJ/mol

# C=CC[OH+]C(C)(C)C
→ C=CC[OH+]CC(C)C: ΔE 35 ± 1 kJ/mol; barrier 146 ± 1 kJ/mol
→ C=C=C.CC(C)(C)[OH2+]: ΔE 90 ± 1 kJ/mol; barrier 228 ± 1 kJ/mol
→ C.C=CC[O+]=C(C)C: ΔE 20 ± 1 kJ/mol; barrier 258 ± 1 kJ/mol
→ C=C/C=[O+]/C(C)(C)C.[H][H]: ΔE 68 ± 1 kJ/mol; barrier 299 ± 1 kJ/mol

# CC(C=N)(CCO)N=O
→ C#N.C/C(CCO)=N/O: ΔE -45 ± 3 kJ/mol; barrier 119 ± 3 kJ/mol
→ C#N.C/C(CCO)=N\O: ΔE -45 ± 3 kJ/mol; barrier 123 ± 3 kJ/mol
→ C[C@]1(N=O)CCO[C@@H]1N: ΔE -52 ± 3 kJ/mol; barrier 190 ± 3 kJ/mol
→ C=C(C=N)CCO.N=O: ΔE 91 ± 3 kJ/mol; barrier 190 ± 3 kJ/mol
→ CC(C#[NH+])(CCO)N[O-]: ΔE 106 ± 3 kJ/mol; barrier 231 ± 3 kJ/mol